Calculated reaction energies (gas phase, electronic energies; reactants and products apart; closed-shell steps only; ±0.6 kcal/mol)

Reactions of C=N/C=C1/CCPN(C)N1C
1. C=NC/C(CC/P=N\C)=N\C; ΔE = -5 kcal/mol
2. C=NC/C(CCPN=C)=N\C; ΔE = -5 kcal/mol
3. C=N/C=C1/CC[P-]N(C)[NH+]1C; ΔE = +44 kcal/mol
4. C/N=C1/C=N\CN(C)PCC1; ΔE = -20 kcal/mol
5. C=N/C=C(/CCPNC)N=C; ΔE = -9 kcal/mol
Reactions of CC(C)COS(=O)(=O)O
1. CC(C)C[OH+]S(=O)(=O)[O-]; ΔE = +15 kcal/mol
2. CC(C)(C)OS(=O)(=O)O; ΔE = -4 kcal/mol
3. CC1CC1.O=S(=O)(O)O; ΔE = +25 kcal/mol
4. CC1(C)COS1(=O)(O)O; ΔE = +43 kcal/mol
5. CC1COS(=O)(=O)C1.O; ΔE = +8 kcal/mol
Reactions of CS[C@@]1(OCN)C[C@]1(C)F
1. C=N.CS[C@@]1(O)C[C@]1(C)F; ΔE = +19 kcal/mol
2. CSC1=CC1(C)F.NCO; ΔE = +30 kcal/mol
3. CSC1(OCN)C=C1C.F; ΔE = +31 kcal/mol
Reactions of C#CC(C)CSC
1. CS/C=C1\CC1C; ΔE = +2 kcal/mol
2. C#CC(=C)C.CS; ΔE = +20 kcal/mol
Reactions of CCO/N=C/ON
1. CC=O.N=CON; ΔE = -27 kcal/mol
2. CCO.N#CON; ΔE = -12 kcal/mol
Reactions of C[C@@H]1[C@H](C)[C@]1(F)C1=CC1
1. C=CC(C)C(F)=C1CC1; ΔE = -21 kcal/mol
2. CC1=C(C2=CC2)C1C.F; ΔE = +29 kcal/mol
3. CCC(C)C(F)=C1C=C1; ΔE = 0 kcal/mol
Reactions of C#C[Si@@]1(C)PC[C@]1(C=C)CC
1. C#C/[Si](C)=P/CC(C=C)CC; ΔE = +17 kcal/mol
Reactions of C/N=N/C=O.Cc1csc(=O)[nH]1
1. CN(N=C=O)C1(C)CSC(=O)N1; ΔE = -24 kcal/mol
Reactions of C[C@@H]1C[C@@](C)(N)CCP1
1. C=C1CCPC(C)C1.N; ΔE = +17 kcal/mol
2. C[C@@H]1[CH-][C@@](C)([NH3+])CCP1; ΔE = +77 kcal/mol
3. C=C(C)PCC[C-](C)[NH3+]; ΔE = +86 kcal/mol
4. CC(=N)CCPC(C)C; ΔE = +18 kcal/mol
5. CCPC(C)CC(C)=N; ΔE = +16 kcal/mol
Reactions of CCC1(C)NO1.N=C(CN)CS
1. CCC(C)(O)NSCC(=N)CN; ΔE = -54 kcal/mol
Reactions of CSCOS(=O)(=O)O
1. CSC[OH+]S(=O)(=O)[O-]; ΔE = +13 kcal/mol
2. CSC1OS1(=O)(O)O; ΔE = +58 kcal/mol
3. CSC=O.O=S(O)O; ΔE = +8 kcal/mol
Reactions of C=CC1NNCC(O)=C1OC
1. CO[C@@]12C(O)=CNN[C@@H]1[C@@H]2C; ΔE = +6 kcal/mol
2. C=CC(N)/C(OC)=C(/O)C=N; ΔE = -12 kcal/mol
3. COC1=C(O)CN2N[C@@H]1[C@@H]2C; ΔE = +10 kcal/mol
4. C/C=C1\NNCC(O)=C1OC; ΔE = -7 kcal/mol